Lowest calculated barriers found (electronic energies, gas phase; reactants and products apart; closed-shell steps only)

product, reaction energy, barrier (kJ/mol)

Reactions of FC(F)(F)OC1C=N1
[C-]#[N+]COC(F)(F)F	-62 ± 2	187 ± 2
FC1C=N1.O=C(F)F	+41 ± 2	194 ± 2
FN1C=C1.O=C(F)F	+293 ± 2	305 ± 2

Reactions of CC1CCC=CN1
C=CC.C=CC=N	+160 ± 2	256 ± 2  (retro-[4+2] cycloaddition)
C=CCCCC=N	+75 ± 2	278 ± 2
C=CCC/C=C\N	+80 ± 2	319 ± 2
CC1[CH-]CC=C[NH2+]1	+321 ± 2	336 ± 2  (hydrogen shift)
C/C=C\CCC=N	+69 ± 2	353 ± 2
C/C=N\C=C/CC	+76 ± 2	449 ± 2

Reactions of CNSN(C)CF
C/[N+]([S-])=C/F.CN	+112 ± 2	278 ± 9  (loss of methylamine)
C[NH+](C)S[N-]CF	+110 ± 2	353 ± 2  ([1,3] shift of a group)

Reactions of CC(CN)N1OO1
CC(CN)[N+](=O)[O-]	-324 ± 2	85 ± 10  (ring opening)

Reactions of NO/C(F)=N\O.OC1CC12CC2
NO[C@@](F)(NO)O[C@H]1CC12CC2	-95 ± 4	160 ± 4  (addition)

Reactions of CB1CPCC1(C)NS
C=PCC1(C)[BH-](C)[NH+]1S	+103 ± 3	156 ± 3
CB1CPCC1(C)[NH2+][S-]	+38 ± 3	197 ± 3
CBCP/C=C(\C)NS	+70 ± 3	199 ± 3
C/B=C\PCC(C)NS	+140 ± 3	259 ± 3
CPCB(C)/C(C)=N/S	+5 ± 3	390 ± 3